Computed reactions, easiest found (gas phase, electronic energies; products apart; machine-learned potential, ±0.6 kcal/mol)

{"reactant": "C=C(S)C1=NC1=O", "reactions_kcal_mol": [{"product": "C=C(S)C#N.[C-]#[O+]", "reaction_energy": -28.3, "barrier": 14.7, "type": "retro-[2+1] cycloaddition"}, {"product": "CC(=S)C1=NC1=O", "reaction_energy": 2.2, "barrier": 62.4, "type": "[1,3] hydrogen shift"}, {"product": "SC1=C2N=C2OC1", "reaction_energy": 65.7, "barrier": 81.5, "type": "ring closure (ring of 5)"}]}

---

{"reactant": "C/C=C(/C)COC=S", "reactions_kcal_mol": [{"product": "C=C(C)C(C)SC=O", "reaction_energy": -11.8, "barrier": 31.9, "type": "[3,3] sigmatropic shift"}, {"product": "C=C(C)CC.O=C=S", "reaction_energy": -22.1, "barrier": 41.8}, {"product": "C=C1CO[C@H](S)[C@H]1C", "reaction_energy": -3.5, "barrier": 43.9}, {"product": "C/C=C1\\COC(S)C1", "reaction_energy": -3.5, "barrier": 73.2}]}